Easiest reactions found, calculated (gas phase, no zero-point energy; reactants and products apart; closed-shell steps only)

From C=P.OB(O)CBr

| product | reaction energy (kcal/mol) | barrier (kcal/mol) |
|---|---|---|
| OPCB(O)CBr | -5.0 ± 0.5 | 28.0 ± 0.5 |
| C=[PH]1C[B-](O)(Br)[OH+]1 | 2.7 ± 0.5 | 32.7 ± 0.6 |
| CPOB(O)CBr | -32.8 ± 0.5 | 34.7 ± 0.5 |
| OB(CBr)OCP | -10.0 ± 0.5 | 50.1 ± 0.5 |
| OB(O)CCPBr | -38.8 ± 0.5 | 55.2 ± 2.1 |

---

From CC1=NCCC(C)S1

| product | reaction energy (kcal/mol) | barrier (kcal/mol) |
|---|---|---|
| C=CC.C=NC(C)=S | 45.3 ± 0.6 | 56.3 ± 0.6 |
| C=CCCNC(C)=S | 11.9 ± 0.6 | 63.0 ± 0.6 |
| C=C1NCCC(C)S1 | 11.4 ± 0.6 | 65.3 ± 0.6 |
| C=C=NCCC(C)S | 34.1 ± 0.6 | 67.5 ± 0.6 |
| C/C=C/C/N=C(/C)S | 21.7 ± 0.6 | 74.9 ± 2.1 |
| C/C=C\CNC(C)=S | 12.2 ± 0.6 | 83.8 ± 0.6 |

---

From C=C(Br)C(N)=O.CC12CN1C2=O

| product | reaction energy (kcal/mol) | barrier (kcal/mol) |
|---|---|---|
| CC12CN(CC(Br)=C(N)O1)C2=O | -29.6 ± 0.8 | 14.1 ± 0.8 |
| C=C(Br)C(=O)NC(=O)N1CC1C | -39.5 ± 0.8 | 38.2 ± 0.8 |

---

From CC[C@H]1C[C@H](OC)CC=N1

| product | reaction energy (kcal/mol) | barrier (kcal/mol) |
|---|---|---|
| C=C/N=C/CC.C=COC | 39.4 ± 0.7 | 63.7 ± 0.7 |
| CC/C=[N+]1/[CH-]CC(OC)C1 | 43.1 ± 0.7 | 110.7 ± 2.1 |

---

From C=CCBr.C=CO

| product | reaction energy (kcal/mol) | barrier (kcal/mol) |
|---|---|---|
| CC(CBr)CC=O | -33.8 ± 0.5 | 27.2 ± 0.5 |
| O=CCCCCBr | -33.7 ± 0.5 | 27.4 ± 0.5 |
| CC(O)C/C=C/Br | -22.6 ± 0.5 | 38.3 ± 0.5 |
| CC(O)C/C=C\Br | -23.7 ± 0.5 | 39.3 ± 0.5 |
| C=CCC(O)CBr | -24.4 ± 0.5 | 47.9 ± 0.5 |
| C=COC(C)CBr | -17.7 ± 0.5 | 50.5 ± 0.5 |

---

From C=CC/N=C(/S)Cl

| product | reaction energy (kcal/mol) | barrier (kcal/mol) |
|---|---|---|
| C=CCN=C=S.Cl | -1.8 ± 0.5 | 26.8 ± 0.5 |
| C=CCNC(=S)Cl | -10.3 ± 0.5 | 29.8 ± 0.5 |
| C=CCCl.N#CS | 8.9 ± 0.5 | 47.4 ± 0.5 |
| C=CC/N=C\SCl | 7.9 ± 0.5 | 54.4 ± 0.6 |
| SC1=NCC1CCl | 2.5 ± 0.5 | 66.8 ± 0.5 |
| S[C@]1(Cl)C[C@H]2CN21 | 22.5 ± 0.5 | 68.6 ± 2.1 |

---

From CCC1=COC1(C)OC

| product | reaction energy (kcal/mol) | barrier (kcal/mol) |
|---|---|---|
| CC/C(C=O)=C(/C)OC | -22.9 ± 0.4 | 17.9 ± 0.4 |
| C=O.CCC1=C(C)OC1 | 14.3 ± 0.4 | 53.4 ± 0.4 |
| C#CCC.COC(C)=O | -5.2 ± 0.4 | 59.3 ± 0.4 |

---

From CN(N)CC(N)(N)N

| product | reaction energy (kcal/mol) | barrier (kcal/mol) |
|---|---|---|
| CN(N)CC(=N)N.N | 7.3 ± 0.6 | 56.0 ± 0.6 |